Calculated reactions (electronic energies, gas phase; closed-shell steps only; machine-learned potential, ±3 kJ/mol)

Reactant: CCC[C@@H]1C[C@@H](O)[C@H]1N
Product: CCC[C@H](C)[C@H](N)C=O
Barrier: 323 kJ/mol